Calculated reactions, lowest barriers found (gas phase, electronic energies; products apart; closed-shell steps only)

reactant: C/C=C1/C[C@@H]2N[C@H]1S2
product: C/C=C1\C=[NH+]C([S-])C1
reaction energy: -0.4 ± 0.6 kcal/mol
barrier: 13.0 ± 0.6 kcal/mol

reactant: C/C=C1/C[C@@H]2N[C@H]1S2
product: C/C=C1/CC=[NH+]C1[S-]
reaction energy: +3.5 ± 0.6 kcal/mol
barrier: 18.8 ± 0.6 kcal/mol


reactant: CC([SiH3])(Cl)N(O)C=N
product: C/C(Cl)=N/C=N.O[SiH3]
reaction energy: -46.2 ± 0.6 kcal/mol
barrier: 33.4 ± 0.6 kcal/mol

reactant: CC([SiH3])(Cl)N(O)C=N
product: C=C([SiH3])Cl.N/C=N\O
reaction energy: +12.5 ± 0.6 kcal/mol
barrier: 53.1 ± 0.6 kcal/mol


reactant: N#CC#CC1(F)C=CO1
product: N#CC#C/C(F)=C\C=O
reaction energy: -26.3 ± 0.6 kcal/mol
barrier: 22.4 ± 0.7 kcal/mol

reactant: N#CC#CC1(F)C=CO1
product: N#CC#C/C(F)=C/C=O
reaction energy: -25.9 ± 0.6 kcal/mol
barrier: 29.0 ± 0.7 kcal/mol

reactant: N#CC#CC1(F)C=CO1
product: N#CC1=C=C(F)OC=C1
reaction energy: -14.0 ± 0.7 kcal/mol
barrier: 65.8 ± 2.1 kcal/mol


reactant: C=C(N)CN(C)CB(C)C
product: C=C(C)N.C=NCB(C)C
reaction energy: +15.1 ± 0.7 kcal/mol
barrier: 60.8 ± 0.7 kcal/mol

reactant: C=C(N)CN(C)CB(C)C
product: [CH-]=C([NH3+])CN(C)CB(C)C
reaction energy: +67.9 ± 0.7 kcal/mol
barrier: 75.5 ± 0.7 kcal/mol

reactant: C=C(N)CN(C)CB(C)C
product: CB(C)CN(C)CC(C)=N
reaction energy: -2.5 ± 0.7 kcal/mol
barrier: 82.5 ± 0.7 kcal/mol

reactant: C=C(N)CN(C)CB(C)C
product: C=C=N.[CH2-][NH+](C)CB(C)C
reaction energy: +91.9 ± 0.7 kcal/mol
barrier: 83.0 ± 0.7 kcal/mol


reactant: C[C@@H]1SSC(=O)[C@]1(Cl)N=O
product: C/C=C(\Cl)C(=O)SSN=O
reaction energy: +3.4 ± 0.7 kcal/mol
barrier: 38.7 ± 0.8 kcal/mol

reactant: C[C@@H]1SSC(=O)[C@]1(Cl)N=O
product: C=CSSC(=O)/C(Cl)=N\O
reaction energy: +6.5 ± 0.7 kcal/mol
barrier: 56.9 ± 0.7 kcal/mol


reactant: C=C=C1CC1(C)[SiH3]
product: CC#CCC(C)=[SiH2]
reaction energy: +3.5 ± 0.5 kcal/mol
barrier: 43.7 ± 0.5 kcal/mol

reactant: C=C=C1CC1(C)[SiH3]
product: C=C[C@@]12C[C@]1(C)[SiH2]2
reaction energy: -8.4 ± 0.5 kcal/mol
barrier: 49.6 ± 0.5 kcal/mol

reactant: C=C=C1CC1(C)[SiH3]
product: C=C=CCC(=C)[SiH3]
reaction energy: -11.9 ± 0.5 kcal/mol
barrier: 59.7 ± 0.5 kcal/mol

reactant: C=C=C1CC1(C)[SiH3]
product: C=C=CCC(C)=[SiH2]
reaction energy: +6.2 ± 0.5 kcal/mol
barrier: 63.0 ± 2.1 kcal/mol

reactant: C=C=C1CC1(C)[SiH3]
product: CC12CC1=CC[SiH2]2
reaction energy: -15.6 ± 0.5 kcal/mol
barrier: 63.3 ± 0.6 kcal/mol

reactant: C=C=C1CC1(C)[SiH3]
product: CC1([SiH3])CC#CC1
reaction energy: +35.5 ± 0.5 kcal/mol
barrier: 73.6 ± 0.5 kcal/mol

reactant: C=C=C1CC1(C)[SiH3]
product: CC#C/C=C(/C)[SiH3]
reaction energy: -19.9 ± 0.5 kcal/mol
barrier: 97.1 ± 0.5 kcal/mol


reactant: COCN=C(C)C
product: C=NC(C)C.C=O
reaction energy: +15.3 ± 0.5 kcal/mol
barrier: 50.1 ± 0.5 kcal/mol

reactant: COCN=C(C)C
product: C=NC(=C)C.CO
reaction energy: +20.5 ± 0.5 kcal/mol
barrier: 56.1 ± 0.5 kcal/mol

reactant: COCN=C(C)C
product: C=NC(C)(C)OC
reaction energy: +1.0 ± 0.5 kcal/mol
barrier: 63.5 ± 0.5 kcal/mol

reactant: COCN=C(C)C
product: C=C(C)NCOC
reaction energy: +2.9 ± 0.5 kcal/mol
barrier: 65.4 ± 0.5 kcal/mol

reactant: COCN=C(C)C
product: C=O.C=[NH+][C-](C)C
reaction energy: +45.2 ± 0.5 kcal/mol
barrier: 73.7 ± 0.6 kcal/mol

reactant: COCN=C(C)C
product: CO/C=N/C(C)C
reaction energy: -10.0 ± 0.5 kcal/mol
barrier: 75.8 ± 0.5 kcal/mol

reactant: COCN=C(C)C
product: CC1(C)COCN1
reaction energy: -13.4 ± 0.5 kcal/mol
barrier: 90.7 ± 0.5 kcal/mol


reactant: C#CO[C@@]1(C)C[C@]1(N)Br
product: C#CO.C=C(C)C(=N)Br
reaction energy: -1.4 ± 0.6 kcal/mol
barrier: 36.3 ± 0.6 kcal/mol

reactant: C#CO[C@@]1(C)C[C@]1(N)Br
product: C=C=O.CC1=CC1(N)Br
reaction energy: -1.4 ± 0.6 kcal/mol
barrier: 41.5 ± 0.6 kcal/mol

reactant: C#CO[C@@]1(C)C[C@]1(N)Br
product: C=C1CC1(N)Br.C=C=O
reaction energy: -5.3 ± 0.6 kcal/mol
barrier: 42.5 ± 0.6 kcal/mol